Calculated reactions (electronic energies, gas phase; relative to separate molecules; closed-shell steps only)

N=C(Br)OC[CH3:3].OC1=[CH:1]N=[C:2]=C1>>N=C(Br)OC[CH2:3][CH:1]1N=[CH:2]C=C1O
broken C3-H4; formed C1-C3, C2-H4
activation energy 56 ± 2 kcal/mol

C/C(=C(\C)[CH2+:2])[CH2:1]O>>CC(=C(C)[CH3:2])[CH:1]=[OH+]
broken C1-H3; formed C2-H3
activation energy 21 ± 1 kcal/mol

[CH2+]/C(C)=C(\C[OH:1])[CH3:2]>>C=C(C)C(C[OH2+:1])=[CH2:2]
broken C2-H3; formed O1-H3
activation energy 24 ± 1 kcal/mol

[CH2+]/C(C)=C(/C)[CH2:1][OH:2]>>C=C(C)/C(C)=[CH:1]\[OH2+:2]
broken C1-H3; formed O2-H3
activation energy 50 ± 1 kcal/mol